[1,3] hydrogen shift: 6 computed examples (electronic energies, gas phase; closed-shell steps only; machine-learned potential, ±3 kJ/mol)

(reaction energy, barrier; kJ/mol)
CS(=O)CC(=O)C(=O)COC(F)(F)F | [CH2-][S+](O)CC(=O)C(=O)COC(F)(F)F | +118 | 221
N#CN(/C=C/O)C1CO1 | N#CN(CC=O)C1CO1 | -30 | 255
CN1CC(=O)CC1O | CN1C=C(O)CC1O | +56 | 353
CN(C)CC(=O)C(=O)CC#N | CN(C)CC(=O)/C(O)=C/C#N | +1 | 292
O=CCC(=O)C(=O)CCl | O=CCC(=O)/C(O)=C/Cl | +5 | 328
CC(=O)C(=O)C[N+](=O)[O-] | CC(=O)C(=O)/C=[N+](/[O-])O | +13 | 237